[R]CC(=O)O with ammonia: calculated barriers for 12 substituents R (electronic energies, gas phase; reactants and products apart; lowest routes found; ±0.5 kcal/mol)

R = methyl: CCC(=O)O.N → CCC(N)=O.O

R,barrier / kcal/mol,reaction energy / kcal/mol
mercapto,39,-3
carboxy,39,-4
trifluoromethoxy,40,-5
trifluoromethyl,41,-2
methyl,43,0
carboxymethyl,44,-2
isopropyl,44,0
H,44,0
vinyl,44,-1
silyl,45,0
methylthio,45,-3
trimethylsilyl,46,0